Isomers by computed energy, eV (electronic energies, gas phase; best shapes found; ±0.03 eV)

| isomer | energy |
|---|---|
| CC(=N)C(C)(Cl)SC=O | 0.00 |
| C=C(N)C(C)(Cl)SC=O | 0.18 |
| CC1=NOCSC1(C)Cl | 1.41 |
| C=C1NOCSC1(C)Cl | 2.09 |
| C=C1[NH+]([O-])CSC1(C)Cl | 2.62 |

| isomer | energy |
|---|---|
| C/C(O)=C(/F)C(C)Br | 0.00 |
| C/C=C(\F)C(C)(O)Br | 0.03 |
| C/C(O)=C(\F)C(C)Br | 0.11 |
| C/C=C(\F)C(O)CBr | 0.25 |